Calculated start, saddle point and product (gas phase, electronic energies; from a machine-learned potential, ±0.5 kcal/mol)

COC1=C(C)OCC1C → COC1=C(C)[OH+]C[C-]1C (hydrogen shift)

Start (Å)
C -0.95 2.31 0.66
O -1.23 1.11 -0.03
C -0.32 0.10 0.07
C 0.85 -0.03 0.72
C 1.70 0.79 1.62
O 1.38 -1.31 0.54
C 0.65 -1.90 -0.54
C -0.69 -1.17 -0.63
C -1.19 -0.99 -2.05
H -1.78 2.98 0.45
H -0.88 2.14 1.74
H -0.02 2.76 0.30
H 1.81 0.27 2.58
H 2.69 0.90 1.19
H 1.29 1.77 1.81
H 1.22 -1.75 -1.47
H 0.57 -2.97 -0.35
H -1.45 -1.69 -0.04
H -0.46 -0.44 -2.64
H -1.36 -1.96 -2.53
H -2.12 -0.44 -2.06

Saddle point (Å), 82.3 kcal/mol above the start
C -0.79 2.40 0.42
O -1.05 1.24 -0.35
C -0.22 0.19 -0.17
C 0.97 0.09 0.53
C 1.47 0.67 1.81
O 1.21 -1.36 0.49
C 0.82 -1.69 -0.91
C -0.53 -1.07 -0.79
C -1.61 -1.21 -1.82
H -1.55 3.12 0.14
H -0.86 2.19 1.49
H 0.20 2.80 0.19
H 0.91 0.31 2.68
H 2.51 0.41 1.96
H 1.41 1.75 1.80
H 1.55 -1.16 -1.53
H 0.87 -2.76 -1.02
H 0.12 -1.69 0.69
H -1.34 -0.75 -2.77
H -1.82 -2.26 -2.01
H -2.53 -0.74 -1.47

Product (Å), 74.9 kcal/mol from the start
C -0.76 2.44 0.43
O -1.08 1.26 -0.29
C -0.21 0.23 -0.23
C 1.08 0.26 0.43
C 1.23 0.54 1.90
O 1.42 -1.26 0.34
C 0.80 -1.68 -0.94
C -0.47 -0.92 -0.92
C -1.57 -1.14 -1.91
H -1.42 3.21 0.05
H -0.93 2.32 1.50
H 0.28 2.74 0.25
H 0.54 -0.06 2.53
H 2.25 0.32 2.21
H 1.05 1.58 2.11
H 1.53 -1.33 -1.67
H 0.74 -2.77 -0.95
H 0.84 -1.68 1.02
H -1.27 -0.89 -2.93
H -1.91 -2.18 -1.91
H -2.42 -0.51 -1.65

Bond lengths, start to saddle to product (Å; atoms in order): C8–H18 1.10, 1.73, 2.47; O6–H18 2.92, 1.16, 0.99


C=CCC1=CCN1C → C=CC/C(C=C)=N\C (ring opening)

Start (Å)
C -1.17 2.58 -1.63
C -1.13 1.51 -0.83
C -0.52 0.19 -1.23
C 0.51 -0.26 -0.25
C 1.82 -0.55 -0.24
C 1.72 -0.88 1.23
N 0.29 -0.46 1.14
C -0.70 -1.45 1.53
H -0.76 2.55 -2.63
H -1.62 3.51 -1.30
H -1.53 1.57 0.17
H -0.08 0.26 -2.22
H -1.31 -0.56 -1.28
H 2.63 -0.44 -0.94
H 2.30 -0.26 1.92
H 1.82 -1.93 1.48
H -0.67 -1.58 2.61
H -0.54 -2.42 1.05
H -1.70 -1.09 1.26

Saddle point (Å), 30.7 kcal/mol above the start
C -1.33 2.09 -2.00
C -1.25 1.14 -1.07
C -0.36 -0.06 -1.17
C 0.60 -0.18 -0.02
C 1.98 -0.28 -0.01
C 2.18 -0.82 1.29
N 0.24 -0.25 1.29
C -0.98 -0.96 1.65
H -0.74 2.03 -2.91
H -1.98 2.94 -1.88
H -1.84 1.23 -0.16
H 0.22 -0.02 -2.10
H -0.97 -0.97 -1.22
H 2.71 0.14 -0.68
H 2.98 -0.49 1.95
H 1.79 -1.80 1.53
H -0.75 -1.65 2.46
H -1.44 -1.53 0.84
H -1.71 -0.25 2.04

Product (Å), -15.1 kcal/mol from the start
C -0.75 1.97 -2.00
C -1.08 1.04 -1.11
C -0.42 -0.31 -1.01
C 0.34 -0.43 0.30
C 1.77 -0.05 0.22
C 2.67 -0.34 1.16
N -0.14 -0.78 1.42
C -1.53 -1.13 1.57
H 0.02 1.78 -2.74
H -1.24 2.93 -2.02
H -1.85 1.25 -0.38
H 0.28 -0.43 -1.84
H -1.16 -1.10 -1.09
H 2.08 0.48 -0.67
H 3.70 -0.04 1.06
H 2.37 -0.88 2.05
H -1.61 -2.01 2.21
H -2.06 -1.34 0.63
H -2.04 -0.32 2.08

Bond lengths, start to saddle to product (Å; atoms in order): C6–N7 1.50, 2.02, 2.85